Easiest reactions found, calculated (gas phase, electronic energies; products apart; machine-learned potential)

reactant: CCPC#C/C(N)=N/CF
product: C=NC(=N)C#CPCC.F
barrier: 25 ± 1 kcal/mol
reaction energy: 19 ± 1 kcal/mol

reactant: CCPC#C/C(N)=N/CF
product: CCP1=CC=1/C(N)=N/CF
barrier: 57 ± 2 kcal/mol
reaction energy: 1 ± 1 kcal/mol

reactant: CCPC#C/C(N)=N/CF
product: N/C(=N\CF)C1C#[PH]CC1
barrier: 65 ± 1 kcal/mol
reaction energy: 28 ± 1 kcal/mol

---

reactant: CN[C@@H](O)[C@H](O)C=N
product: CN.N=CC(O)C=O
barrier: 38 ± 1 kcal/mol
reaction energy: 19 ± 1 kcal/mol